Calculated reaction energies (gas phase, no zero-point energy; products apart; closed-shell steps only; from a machine-learned potential, ±2 kJ/mol)

**C/C(Br)=C(\C)CF**
  Br.C=C=C(C)CF   energy change +132 kJ/mol  (loss of hydrogen bromide)
  C=C(C)C(C)(F)Br   energy change -18 kJ/mol  ([1,3] shift of a group)
  C=C(C)C(=C)Br.F   energy change +41 kJ/mol  (loss of hydrogen fluoride)